Easiest reactions found, calculated (gas phase, no zero-point energy; relative to separate molecules; from a machine-learned potential)

product, barrier, reaction energy (kcal/mol)

CC(C)(C)C=O.N=C=C=NCCl
CC(C)(C)C(O)/C(C#N)=N/CCl	7.7 ± 0.8	-57.6 ± 0.8
CC(C)(C)C(=O)C(=N)/C=N\CCl	36.2 ± 2.2	-48.7 ± 0.8